Easiest reactions found, calculated (gas phase, electronic energies; products apart; closed-shell steps only; machine-learned potential)

COCOC[SiH3]
1. COC[SiH2]OC; barrier 264 ± 2 kJ/mol; ΔE -128 ± 2 kJ/mol
2. COCO[SiH2]C; barrier 279 ± 2 kJ/mol; ΔE -186 ± 2 kJ/mol
3. C.C1OC[SiH2]O1; barrier 315 ± 2 kJ/mol; ΔE -143 ± 2 kJ/mol
4. COC.O=C[SiH3]; barrier 319 ± 2 kJ/mol; ΔE 76 ± 2 kJ/mol
5. C=O.COC[SiH3]; barrier 335 ± 2 kJ/mol; ΔE 71 ± 2 kJ/mol
6. COC1OC[SiH2]1.[H][H]; barrier 377 ± 2 kJ/mol; ΔE 137 ± 2 kJ/mol
7. COCOC=[SiH2].[H][H]; barrier 384 ± 2 kJ/mol; ΔE 226 ± 2 kJ/mol
8. C.O=COC[SiH3]; barrier 384 ± 9 kJ/mol; ΔE -68 ± 2 kJ/mol
C=C(C)COCOCF
1. C=C(C)C=O.COCF; barrier 330 ± 3 kJ/mol; ΔE 18 ± 3 kJ/mol
2. C=C(C)COC=O.CF; barrier 429 ± 3 kJ/mol; ΔE -24 ± 3 kJ/mol